Isomers, calculated energies in eV (gas phase, no zero-point energy; best shapes found)

SN1CCC=N1  0.00
S/N=N/C1CC1  0.75 ± 0.02
S=NNC1CC1  0.87 ± 0.02
SNN=C1CC1  1.47 ± 0.02

---

C[C@H](C=O)[C@@H](N)F  0.00
C=C(CO)C(N)F  0.53 ± 0.02
N[C@@H](F)[C@@H]1C[C@@H]1O  0.77 ± 0.02

---

COC(=O)[C@@H]1C[C@H]1SC  0.00
C=C(/C=C(\O)OC)SC  0.70 ± 0.03
CO/C(O)=C1/CC1SC  1.68 ± 0.03

---

CC(=O)C1CC1  0.00
O=CCC1CC1  0.45 ± 0.01
C1C[C@@H]2C[C@@H]2O1  0.61 ± 0.01
C1CC1C1CO1  1.36 ± 0.01
OCC=C1CC1  1.38 ± 0.01
CC/C=C1\CO1  1.42 ± 0.01
OC[C@H]1[C@H]2C[C@@H]12  1.70 ± 0.01